Computed reactions, easiest found (gas phase, no zero-point energy; reactants and products apart; from a machine-learned potential)

Start: C[C@H]1OC[C@H](O)O1
- CC(O)OCC=O: Ea = 2.07 ± 0.01 eV, reaction energy 0.32 ± 0.01 eV
- CC(=O)OCC=O.[H][H]: Ea = 2.75 ± 0.01 eV, reaction energy 0.73 ± 0.01 eV
- COC(C)OC=O: Ea = 3.72 ± 0.01 eV, reaction energy -0.08 ± 0.01 eV
Start: C=C=CSC(S)C(=C)C
- C=C(C=S)C/C(C)=C/S: Ea = 0.89 ± 0.03 eV, reaction energy -0.93 ± 0.03 eV
- C=C[CH-][S+]1SC1C(=C)C: Ea = 1.12 ± 0.03 eV, reaction energy 0.30 ± 0.03 eV
- C=C(C)C=S.C=C=CS: Ea = 1.95 ± 0.03 eV, reaction energy 0.71 ± 0.03 eV
Start: BCNC/C=C\N=C
- BCNC/N=C\C=C: Ea = 1.10 ± 0.02 eV, reaction energy -0.12 ± 0.02 eV
- BCN/C=C/C=N\C: Ea = 1.35 ± 0.02 eV, reaction energy -0.46 ± 0.02 eV
- BCNCC1C=NC1: Ea = 1.93 ± 0.02 eV, reaction energy 0.27 ± 0.02 eV
Start: F[C@]1(N=C=S)CC2=C[C@@H]2C1
- FC(=S)/N=C1\CC2=CC2C1: Ea = 2.26 ± 0.03 eV, reaction energy 0.47 ± 0.03 eV
- C=C1C=CC(F)(N=C=S)C1: Ea = 2.54 ± 0.03 eV, reaction energy -2.20 ± 0.03 eV
- FC1=CC2C=C2C1.N=C=S: Ea = 2.95 ± 0.03 eV, reaction energy 1.13 ± 0.03 eV
- FC1(N=C=S)CC=C=CC1: Ea = 3.30 ± 0.09 eV, reaction energy -0.45 ± 0.03 eV
Start: C=C=NC(C)(O)CN
- CC#N.CC(=O)CN: Ea = 1.12 ± 0.03 eV, reaction energy -0.59 ± 0.02 eV
- C=C(O)CN.CC#N: Ea = 1.75 ± 0.03 eV, reaction energy -0.17 ± 0.02 eV
- C/C(O)=C\N.CC#N: Ea = 1.76 ± 0.03 eV, reaction energy -0.09 ± 0.02 eV
- C=C=N.CC(=O)CN: Ea = 2.21 ± 0.02 eV, reaction energy 0.61 ± 0.02 eV
- C=C/N=C(/C)O.C=N: Ea = 2.24 ± 0.02 eV, reaction energy 0.49 ± 0.02 eV
- C=C/N=C(\C)O.C=N: Ea = 2.28 ± 0.02 eV, reaction energy 0.46 ± 0.02 eV
- C#C/N=C(\C)CN.O: Ea = 2.92 ± 0.03 eV, reaction energy 1.19 ± 0.02 eV
Start: CC1=C(N=C=C=O)[C@H]2C[Si@H]2C1
- CC1=C[SiH2]CC=C1N=C=C=O: Ea = 2.09 ± 0.04 eV, reaction energy -0.50 ± 0.03 eV
- CC1=C[SiH](C)C=C1N=C=C=O: Ea = 2.29 ± 0.04 eV, reaction energy -0.85 ± 0.04 eV
Start: BN=C=O.CP(S)OC=S
- CP(S)O/C=[S+]\[BH2-]N=C=O: Ea = 0.38 ± 0.03 eV, reaction energy -0.35 ± 0.03 eV
- C=S.CP(S)OBN=C=O: Ea = 0.91 ± 0.03 eV, reaction energy -1.52 ± 0.03 eV
Start: CC1(C=O)C=C1CO
- C[C@]12/C(=C\O)[C@@H]1[C@@H]2O: Ea = 2.35 ± 0.02 eV, reaction energy 0.40 ± 0.02 eV
- C[C@]12C=C1CO[C@@H]2O: Ea = 2.47 ± 0.01 eV, reaction energy 0.68 ± 0.01 eV
- C[C@]1(C=O)C[C@@]12CO2: Ea = 3.18 ± 0.01 eV, reaction energy -0.14 ± 0.01 eV
Start: CS/C(C)=C(/C=O)C(C)N
- CC=N.CSC(C)=C=CO: Ea = 2.37 ± 0.03 eV, reaction energy 1.75 ± 0.03 eV
- C.CC(=S)/C(C=O)=C(/C)N: Ea = 3.00 ± 0.03 eV, reaction energy -0.08 ± 0.03 eV
- C[NH2+]C(C)/C(=C\[O-])C(C)=S: Ea = 3.00 ± 0.03 eV, reaction energy 0.07 ± 0.03 eV
- C=C/C(C=O)=C(/C)SC.N: Ea = 3.02 ± 0.03 eV, reaction energy 0.67 ± 0.03 eV
- C=C([SH+]C)/C(=C/[O-])C(C)N: Ea = 3.28 ± 0.03 eV, reaction energy 2.49 ± 0.03 eV
Start: CC(O)C=C=N.Cc1nccn1O
- Cc1nccn1OC(=N)CC(C)O: Ea = 1.13 ± 0.04 eV, reaction energy -1.71 ± 0.04 eV
- CC1=N[C@H]([C@H](C#N)[C@H](C)O)CN1O: Ea = 1.16 ± 0.04 eV, reaction energy -1.73 ± 0.04 eV
Start: N/C=N/N(CO)CSN
- C=O.N/C=N/NCSN: Ea = 1.85 ± 0.03 eV, reaction energy 0.88 ± 0.03 eV
- N=CNN(CO)CSN: Ea = 2.14 ± 0.03 eV, reaction energy 0.15 ± 0.03 eV
- N/[C-]=N/[NH+](CO)CSN: Ea = 2.41 ± 0.03 eV, reaction energy 1.84 ± 0.03 eV
Start: OC(Cl)(Cl)C#CCl
- Cl.O=C(Cl)C#CCl: Ea = 1.44 ± 0.02 eV, reaction energy -0.14 ± 0.02 eV
- OC(Cl)=C=C(Cl)Cl: Ea = 1.94 ± 0.02 eV, reaction energy -0.28 ± 0.02 eV
- OC1(Cl)C(Cl)=C1Cl: Ea = 2.10 ± 0.02 eV, reaction energy 0.18 ± 0.02 eV
- Cl/C=C1/OC1(Cl)Cl: Ea = 3.09 ± 0.02 eV, reaction energy 0.13 ± 0.02 eV